Computed reactions, easiest found (gas phase, no zero-point energy; products apart)

Start: C=C(C1CC1)C(N)(S)Cl
1. C=C(C(N)=S)C1CC1.Cl; barrier 15 ± 1 kcal/mol   ΔE = -3 ± 1 kcal/mol  (loss of hydrogen chloride)
2. C=C(C(=N)S)C1CC1.Cl; barrier 20 ± 1 kcal/mol   ΔE = +8 ± 1 kcal/mol  (loss of hydrogen chloride)
3. C=C(C1CC1)C([NH3+])([S-])Cl; barrier 36 ± 1 kcal/mol   ΔE = +21 ± 1 kcal/mol  ([1,3] hydrogen shift)
4. C=C(C(=N)Cl)C1CC1.S; barrier 43 ± 1 kcal/mol   ΔE = +10 ± 1 kcal/mol  (loss of hydrogen sulfide)
5. NC(S)(Cl)C1=CCCC1; barrier 56 ± 2 kcal/mol   ΔE = -26 ± 1 kcal/mol  ([1,3] shift of a group)
6. C=C/C=C(\C)C(N)(S)Cl; barrier 65 ± 2 kcal/mol   ΔE = -11 ± 1 kcal/mol
7. C[C@]1(C2CC2)N[C@@]1(S)Cl; barrier 72 ± 1 kcal/mol   ΔE = +12 ± 1 kcal/mol